Computed reactions, easiest found (electronic energies, gas phase; relative to separate molecules; products apart, ions in contact; closed-shell steps only)

Start: COCCC(=O)CC(S)Cl

| product | barrier (eV) | reaction energy (eV) |
|---|---|---|
| COCCC(=O)/C=C\S.Cl | 1.95 ± 0.03 | +0.54 ± 0.03 |
| COCCC(=O)CC=S.Cl | 1.96 ± 0.03 | +0.72 ± 0.03 |
| C=C(O)CCOC.S=CCl | 2.08 ± 0.03 | +1.34 ± 0.03 |
| COC/C=C(/O)CC(S)Cl | 3.03 ± 0.03 | +0.53 ± 0.03 |
| COCC/C(O)=C/C(S)Cl | 3.04 ± 0.03 | +0.54 ± 0.03 |
| CC(S)Cl.COCC=C=O | 4.10 ± 0.03 | +1.22 ± 0.03 |

Start: C/C=C(/CF)CCC

| product | barrier (eV) | reaction energy (eV) |
|---|---|---|
| C=C.C=C(CC)CF | 2.63 ± 0.02 | +1.17 ± 0.02 |
| CCC[C@@]1(F)C[C@H]1C | 3.07 ± 0.09 | +0.23 ± 0.02 |
| C=CC(=C)CCC.F | 3.14 ± 0.03 | +0.44 ± 0.02 |
| CC=C1CCCC1.F | 3.58 ± 0.02 | -0.17 ± 0.02 |

Start: NC1C=C=C(O)CC1

| product | barrier (eV) | reaction energy (eV) |
|---|---|---|
| O[C@@]12[C-]=C[C@@H](CC1)[NH2+]2 | 0.83 ± 0.03 | +0.79 ± 0.02 |
| NC1C=CC(=O)CC1 | 0.97 ± 0.02 | -2.19 ± 0.02 |
| C#CC(=C)O.C=CN | 2.31 ± 0.03 | +0.79 ± 0.02 |
| CCC(N)C=C=C=O | 3.52 ± 0.02 | -0.46 ± 0.02 |
| CC/C(N)=C\C#CO | 4.09 ± 0.03 | -0.11 ± 0.02 |

Start: C=C=C(CN)C(ON)N(C)C

| product | barrier (eV) | reaction energy (eV) |
|---|---|---|
| C=C/C(=C/N(C)C)CN.N=O | 2.01 ± 0.03 | +0.68 ± 0.03 |
| C=N.CC#CC(ON)N(C)C | 2.17 ± 0.03 | +0.98 ± 0.03 |

Start: CC1(F)CC(=O)CSN1

| product | barrier (eV) | reaction energy (eV) |
|---|---|---|
| CC1=NSCC(=O)C1.F | 1.66 ± 0.03 | +0.43 ± 0.03 |
| CC1=CC(=O)CSN1.F | 1.82 ± 0.03 | +0.42 ± 0.03 |
| C=C1CC(=O)CSN1.F | 2.03 ± 0.03 | +0.80 ± 0.03 |
| C=C(O)CS/N=C(\C)F | 2.27 ± 0.03 | +0.81 ± 0.03 |
| CC1(F)C=C(O)CSN1 | 2.97 ± 0.03 | +0.42 ± 0.03 |
| C[C@@]1(F)C[C@@]2(O)CSN21 | 3.28 ± 0.03 | +1.42 ± 0.03 |
| C.O=C1CSN=C(F)C1 | 4.48 ± 0.03 | +0.66 ± 0.03 |

Start: CCOCCC(C)(C)OC

| product | barrier (eV) | reaction energy (eV) |
|---|---|---|
| C=O.CCOCCC(C)C | 3.90 ± 0.09 | +0.52 ± 0.02 |
| C.C=C(CCOCC)OC | 4.03 ± 0.09 | +0.71 ± 0.02 |
| C=C(C)OC.CCOCC | 4.97 ± 0.02 | +0.77 ± 0.02 |

Start: N=CN1CC1N.OCSCF

| product | barrier (eV) | reaction energy (eV) |
|---|---|---|
| CC(N)[N-]C=N.O/C=[S+]\CF | 3.19 ± 0.09 | +1.93 ± 0.09 |

Start: C=NCC(=O)S.CC[C@@H]1N[C@@H]1N

| product | barrier (eV) | reaction energy (eV) |
|---|---|---|
| C=NCC(=O)N1[C@H](N)[C@@H]1CC.S | 0.92 ± 0.04 | -0.15 ± 0.04 |
| C=NC[C@](O)(S)N1[C@H](N)[C@@H]1CC | 1.35 ± 0.04 | -0.26 ± 0.04 |
| CC[C@@H]1N[C@@H]1NCNCC(=O)S | 1.84 ± 0.04 | -0.61 ± 0.04 |

Start: C=CC(CN)(CBr)/N=C/Cl

| product | barrier (eV) | reaction energy (eV) |
|---|---|---|
| C/C=C(CBr)/N=C/Cl.C=N | 2.13 ± 0.03 | +0.77 ± 0.03 |
| C=C[C@@]1(CBr)CN[C@H](Cl)N1 | 2.22 ± 0.03 | -0.60 ± 0.03 |
| C/C=C(\CN)CBr.N#CCl | 2.23 ± 0.03 | +0.43 ± 0.03 |
| C/C=C(CBr)\N=C\Cl.C=N | 2.32 ± 0.03 | +0.74 ± 0.03 |
| C=C/C(CBr)=N\CCl.C=N | 2.35 ± 0.03 | +0.97 ± 0.03 |
| C/C=C(/CN)CBr.N#CCl | 2.36 ± 0.03 | +0.41 ± 0.03 |
| C=CC(CBr)/N=C/Cl.C=N | 4.29 ± 0.03 | +0.96 ± 0.03 |
| Cl/C=N/C1(CBr)CCNC1 | 4.38 ± 0.03 | -0.53 ± 0.03 |

Start: CC[C@@H]1CO[C@H](C)O1

| product | barrier (eV) | reaction energy (eV) |
|---|---|---|
| C=COC(CC)CO | 2.96 ± 0.01 | +0.72 ± 0.01 |
| C=COCC(O)CC | 2.96 ± 0.01 | +0.64 ± 0.01 |
| C/C=C/COC(C)O | 2.98 ± 0.01 | +0.42 ± 0.01 |
| CC/C=C/OC(C)O | 3.50 ± 0.01 | +0.38 ± 0.01 |
| C=C(CC)OC(C)O | 3.63 ± 0.01 | +0.20 ± 0.01 |
| CCOC(C=O)CC | 3.70 ± 0.09 | +0.36 ± 0.01 |

Start: CC[C@@](N)(C=N)[C@@H](N)OC

| product | barrier (eV) | reaction energy (eV) |
|---|---|---|
| CCC(N)(C=N)C=N.CO | 2.67 ± 0.03 | +0.79 ± 0.03 |
| CC[C@@]1([C@@H](N)OC)N[C@H]1N | 2.67 ± 0.09 | +0.60 ± 0.03 |
| C=N.CCC(=N)C(N)OC | 3.54 ± 0.03 | +1.05 ± 0.03 |
| CCC(N)C=N.COC=N | 4.28 ± 0.03 | +0.61 ± 0.03 |

Start: C/N=C\C=C(/C)S

| product | barrier (eV) | reaction energy (eV) |
|---|---|---|
| C=N/C=C\C(C)S | 1.71 ± 0.02 | +0.05 ± 0.02 |
| C=C(S)/C=C\NC | 2.00 ± 0.02 | +0.14 ± 0.02 |
| C/N=C\CC(C)=S | 2.35 ± 0.02 | +0.05 ± 0.02 |
| CN/C=C/C(C)=S | 2.91 ± 0.02 | -0.40 ± 0.02 |
| CN[C]/C=C(\C)S | 3.35 ± 0.02 | +1.18 ± 0.02 |
| C=C=C/C=N\C.S | 3.77 ± 0.02 | +1.51 ± 0.02 |